[R]C1=CC1 with ozone ([3+2] cycloaddition): computed barriers against R (gas phase, electronic energies; relative to separate molecules; lowest routes found; machine-learned potential)

R = silyl: O=[O+][O-].[SiH3]C1=CC1 → [SiH3][C@]12C[C@H]1OOO2

barrier, reaction energy (eV)
2-thienyl: -0.05 ± 0.03, -3.11 ± 0.03
4-pyridyl: 0.00 ± 0.04, -3.14 ± 0.04
phenoxy: -0.06 ± 0.03, -3.42 ± 0.03
fluoromethyl: 0.00 ± 0.05, -3.30 ± 0.05
H: -0.03 ± 0.02, -3.32 ± 0.01
methylsulfinyl: -0.01 ± 0.03, -3.35 ± 0.03
4-methoxyphenyl: -0.02 ± 0.02, -3.12 ± 0.02
carboxy: -0.02 ± 0.02, -3.32 ± 0.02
tert-butyl: -0.08 ± 0.02, -3.30 ± 0.02
acetyl: -0.04 ± 0.02, -3.39 ± 0.02
4-chlorophenyl: -0.01 ± 0.04, -3.12 ± 0.04
silyl: -0.08 ± 0.02, -3.11 ± 0.02